Computed activation energies (gas phase, no zero-point energy; relative to separate molecules; closed-shell steps only)

{"reactant": "C=C(N=O)OC.NCON=C=O", "reactions_kcal_mol": [{"product": "CO/C(CNCON=C=O)=N/O", "barrier": 20.7, "error": 0.9, "type": "addition"}, {"product": "COC(C)(N=O)NCON=C=O", "barrier": 55.9, "error": 0.9, "type": "addition"}]}
{"reactant": "N[C@H]1C=C1[C@](N)(O)S", "reactions_kcal_mol": [{"product": "NC(=O)C1=CC1N.S", "barrier": 21.5, "error": 0.6, "type": "loss of hydrogen sulfide"}, {"product": "N[C@H]1C=C1[C@]([NH3+])(O)[S-]", "barrier": 29.3, "error": 0.6, "type": "[1,3] hydrogen shift"}, {"product": "NC(=S)C1=CC1N.O", "barrier": 34.7, "error": 0.6, "type": "loss of water"}, {"product": "N.NC1C=C1C(=O)S", "barrier": 36.9, "error": 0.6, "type": "loss of ammonia"}, {"product": "N=C(S)C1=CC1N.O", "barrier": 49.3, "error": 0.6, "type": "loss of water"}]}
{"reactant": "C[C@H](N)[C@@H]1CCC[C@H]1C", "reactions_kcal_mol": [{"product": "C.C[C@@H]1CCC[C@H]1C=N", "barrier": 86.3, "error": 2.1, "type": "loss of methane"}, {"product": "CC1CCCC1.CC=N", "barrier": 100.7, "error": 0.6}]}
{"reactant": "CCC1CCC(C)(C)CP1C", "reactions_kcal_mol": [{"product": "CC/C=C/CC(C)(C)CPC", "barrier": 77.0, "error": 2.2}]}